Calculated reaction path (electronic energies, gas phase; ±0.7 kcal/mol)

C=CC(F)CC(C)(C)OC → C=CC(F)CC(=C)C.CO (loss of methanol)

Reactant (Å):
C -1.703 2.636 2.519
C -1.725 1.951 1.379
C -0.518 1.377 0.710
F 0.625 1.762 1.410
C -0.578 -0.139 0.649
C 0.369 -0.795 -0.353
C 1.831 -0.485 -0.055
C 0.133 -2.302 -0.326
O -0.037 -0.241 -1.610
C 0.677 -0.672 -2.747
H -0.773 2.832 3.033
H -2.615 3.017 2.953
H -2.661 1.765 0.866
H -0.421 1.779 -0.300
H -1.594 -0.425 0.369
H -0.392 -0.525 1.653
H 2.492 -1.065 -0.697
H 2.041 0.574 -0.191
H 2.059 -0.742 0.978
H 0.303 -2.684 0.681
H 0.813 -2.825 -0.996
H -0.892 -2.529 -0.617
H 0.559 -1.743 -2.925
H 1.741 -0.439 -2.676
H 0.260 -0.131 -3.592

Transition state (Å), 65.6 kcal/mol above it:
C -1.101 2.875 2.399
C -1.397 1.972 1.468
C -0.379 1.188 0.703
F 0.900 1.562 1.115
C -0.554 -0.305 0.909
C 0.272 -1.214 0.048
C 1.744 -0.990 -0.046
C -0.260 -2.486 -0.292
O -0.369 -0.520 -1.715
C 0.516 -0.103 -2.723
H -0.077 3.098 2.654
H -1.883 3.411 2.917
H -2.428 1.761 1.210
H -0.450 1.403 -0.364
H -1.605 -0.551 0.757
H -0.315 -0.537 1.953
H 2.195 -1.694 -0.742
H 1.996 0.027 -0.332
H 2.171 -1.166 0.944
H -1.193 -2.782 0.169
H 0.445 -3.282 -0.497
H -0.507 -1.778 -1.409
H 1.320 -0.827 -2.893
H 0.972 0.854 -2.452
H -0.021 0.036 -3.664

Product (Å), at 13.6 kcal/mol:
C -1.221 2.839 2.243
C -1.490 1.774 1.493
C -0.460 0.966 0.771
F 0.791 1.560 0.927
C -0.397 -0.462 1.304
C 0.411 -1.418 0.468
C 1.881 -1.151 0.333
C -0.166 -2.477 -0.111
O -0.732 -0.219 -2.446
C 0.452 0.124 -3.146
H -0.209 3.194 2.363
H -2.013 3.375 2.743
H -2.510 1.428 1.371
H -0.673 0.957 -0.300
H -1.419 -0.834 1.388
H 0.016 -0.409 2.316
H 2.370 -1.939 -0.235
H 2.064 -0.195 -0.155
H 2.345 -1.086 1.318
H -1.223 -2.676 0.003
H 0.415 -3.181 -0.693
H -0.510 -0.907 -1.811
H 0.868 -0.730 -3.682
H 1.216 0.529 -2.478
H 0.186 0.891 -3.867

Bond lengths, start to saddle to product (Å; atoms in order): C6–O9 1.43, 2.00, 3.35; C8–H22 1.09, 1.34, 2.34; O9–H22 2.64, 1.30, 0.96